Reactions found by calculation (electronic energies, gas phase; reactants and products apart)

CC(C)(Cl)N1CC[SiH2:1][NH:2][O:3]1>>CC(C)(Cl)N1CC[SiH:1]([NH2:2])[O:3]1
broken Si1–H4, N2–O3; formed Si1–O3, N2–H4
reaction energy -78 ± 1 kcal/mol   barrier 40 ± 2 kcal/mol

---

C=CSC(O)[OH:1].C[NH:2][C:3](=O)CCl>>C=CSC(O)[O:1][C:3](=O)CCl.C[NH2:2]
broken O1–H4, N2–C3; formed O1–C3, H4–N2
reaction energy 10 ± 1 kcal/mol   barrier 31 ± 1 kcal/mol

C[NH:3]C(=O)CCl.OC(O)S[CH:2]=[CH2:1]>>C[N:3](C(=O)CCl)[CH2:1][CH2:2]SC(O)O
broken N3–H4; formed C1–N3, C2–H4
reaction energy -20 ± 1 kcal/mol   barrier 69 ± 1 kcal/mol